[1,3] hydrogen shift, calculated barrier (electronic energies, gas phase; closed-shell steps only)

(barrier; kcal/mol)
C#CCOC(=C)O | C#CCOC(C)=O | 48.7 ± 0.3
[C-]#[N+]CC=O | [C-]#[N+]/C=C/O | 66.1 ± 0.4
CNC(=S)CCl | C/N=C(/S)CCl | 43.5 ± 0.4
OC=C=C=CCCBr | O=CC=C=CCCBr | 48.0 ± 0.6
O=C1CSC(=O)O1 | O=c1oc(O)cs1 | 75.4 ± 0.5
N#CC(=O)C(=O)CN | N#CC(=O)/C(O)=C\N | 69.3 ± 0.6
CC(=O)CCC(Cl)CO | C/C(O)=C/CC(Cl)CO | 73.8 ± 0.6
NC(=O)CC(Cl)OC(F)(F)F | N=C(O)CC(Cl)OC(F)(F)F | 47.0 ± 0.8
CC(=O)NC(C)Cl | C/C(O)=N\C(C)Cl | 45.0 ± 0.5
CSC(Cl)CCC(C)=O | C=C(O)CCC(Cl)SC | 69.4 ± 0.6
NC(=O)CC(Cl)C1CC1 | N=C(O)CC(Cl)C1CC1 | 46.9 ± 0.6
CC(Cl)S(C)(=O)=O | C=S(=O)(O)C(C)Cl | 63.7 ± 0.5
CC(Cl)c1ccc(N)cc1 | CC(Cl)C1=CCC(=N)C=C1 | 80.4 ± 0.7
C=C(N)N(C)CNC | CNCN(C)C(C)=N | 52.4 ± 0.6
O=CC(Cl)CC1CC1 | O/C=C(/Cl)CC1CC1 | 71.9 ± 0.6